Easiest reactions found, calculated (electronic energies, gas phase; reactants and products apart; machine-learned potential, ±0.7 kcal/mol)

CNC.O=C(O)CC(F)F

| product | reaction energy (kcal/mol) | barrier (kcal/mol) | kind |
|---|---|---|---|
| CN(C)C(O)(O)CC(F)F | -0.8 | 32.5 | addition |
| CN(C)C(=O)CC(F)F.O | -6.0 | 35.0 |  |
| CNC(=O)CC(F)F.CO | 0.7 | 89.0 |  |

CNC.N#CCCC(=O)O

| product | reaction energy (kcal/mol) | barrier (kcal/mol) | kind |
|---|---|---|---|
| CN(C)C(O)(O)CCC#N | -0.3 | 33.7 | addition |
| CN(C)C(=N)CCC(=O)O | -13.6 | 44.1 | addition |
| CNCC(=O)CCC#N.O | 8.5 | 82.0 |  |